Calculated start, saddle point and product (electronic energies, gas phase; from a machine-learned potential, ±3 kJ/mol)

O[C@@]12CN[C@@H](COC1)O2 → O=C1CNC(O)COC1

18
reactant, positions in Å
O -2.260 0.669 -0.557
C -0.973 0.255 -0.278
C -0.828 -1.103 0.445
N 0.355 -0.930 1.307
C 0.817 0.416 0.999
C 1.744 0.410 -0.207
O 1.129 -0.235 -1.308
C -0.168 0.274 -1.565
O -0.350 1.159 0.635
H -2.701 0.836 0.282
H -0.684 -1.911 -0.268
H -1.725 -1.298 1.031
H 0.065 -0.947 2.274
H 1.285 0.895 1.855
H 2.651 -0.147 0.012
H 1.992 1.447 -0.459
H -0.619 -0.372 -2.315
H -0.130 1.304 -1.933

18
transition state, 221 kJ/mol above the reactant
O -2.316 0.622 -0.327
C -1.125 0.104 -0.448
C -0.811 -1.191 0.344
N 0.217 -0.879 1.358
C 0.703 0.430 1.048
C 1.640 0.435 -0.160
O 1.072 -0.202 -1.295
C -0.236 0.237 -1.665
O -0.402 1.210 0.532
H -1.547 1.203 0.688
H -0.450 -1.961 -0.335
H -1.731 -1.517 0.817
H -0.206 -0.868 2.275
H 1.153 0.916 1.910
H 2.540 -0.129 0.071
H 1.900 1.473 -0.387
H -0.559 -0.430 -2.462
H -0.243 1.269 -2.015

18
product, 29 kJ/mol relative to the reactant
O -2.513 0.066 -0.935
C -1.360 -0.244 -0.750
C -0.944 -1.231 0.332
N 0.072 -0.756 1.287
C 0.719 0.492 1.017
C 1.590 0.425 -0.229
O 1.005 -0.274 -1.308
C -0.259 0.219 -1.690
O -0.178 1.594 0.819
H -0.758 1.655 1.581
H -0.560 -2.111 -0.190
H -1.849 -1.513 0.863
H -0.309 -0.754 2.221
H 1.365 0.708 1.871
H 2.500 -0.118 0.010
H 1.840 1.448 -0.526
H -0.476 -0.190 -2.676
H -0.280 1.309 -1.748

Bond lengths, start to saddle to product (Å; atoms in order): O1–H10 0.96, 1.40, 3.46; C2–O9 1.43, 1.64, 2.69; O9–H10 2.40, 1.16, 0.96